Computed reactant, transition state and product (gas phase, no zero-point energy; ±3 kJ/mol)

CC#CC(Br)CCOC → Br.CC#C/C=C/COC (loss of hydrogen bromide)

Start (Å)
C -1.90 0.20 0.35
C -0.54 0.71 -0.06
C 0.43 -0.40 -0.44
Br -0.23 -1.36 -2.03
O -1.73 -0.67 1.45
C -2.95 -1.25 1.84
C 1.76 0.10 -0.71
C 2.86 0.55 -0.92
C 4.20 1.07 -1.18
H -2.55 1.04 0.63
H -2.38 -0.33 -0.48
H -0.64 1.41 -0.89
H -0.10 1.25 0.78
H 0.44 -1.16 0.33
H -3.39 -1.84 1.03
H -3.67 -0.49 2.15
H -2.74 -1.91 2.68
H 4.75 1.20 -0.25
H 4.76 0.38 -1.81
H 4.14 2.03 -1.69

Saddle point (Å), 212 kJ/mol above the start
C -1.91 0.16 0.25
C -0.71 0.71 -0.49
C 0.28 -0.27 -0.80
Br -1.03 0.17 -3.49
O -1.45 -0.28 1.51
C -2.50 -0.76 2.31
C 1.64 -0.01 -0.82
C 2.83 0.18 -0.70
C 4.26 0.39 -0.51
H -2.67 0.93 0.36
H -2.34 -0.67 -0.32
H -1.05 0.89 -1.61
H -0.31 1.64 -0.09
H -0.06 -1.27 -1.04
H -3.00 -1.62 1.85
H -3.25 0.02 2.50
H -2.07 -1.07 3.26
H 4.49 0.36 0.55
H 4.84 -0.37 -1.02
H 4.54 1.37 -0.89

Product (Å), +66 kJ/mol from the start
C -1.65 -0.22 0.63
C -0.25 0.21 0.37
C 0.62 -0.51 -0.35
Br -1.71 0.96 -3.12
O -1.87 -0.22 2.02
C -3.22 -0.53 2.33
C 1.95 -0.10 -0.64
C 3.08 0.23 -0.91
C 4.45 0.64 -1.21
H -2.35 0.48 0.14
H -1.84 -1.21 0.20
H -0.75 0.70 -2.09
H 0.06 1.16 0.80
H 0.30 -1.47 -0.75
H -3.48 -1.52 1.97
H -3.90 0.20 1.88
H -3.32 -0.49 3.40
H 5.03 0.73 -0.29
H 4.94 -0.09 -1.85
H 4.46 1.60 -1.71

Bond lengths, start to saddle to product (Å; atoms in order): C2–H12 1.09, 1.19, 2.56; C3–Br4 1.97, 3.03, 3.90; Br4–H12 3.03, 2.02, 1.42


CC(=O)OCCC(Br)C#N → C=CC(Br)C#N.CC(=O)O (loss of acetic acid)

Start (Å)
C 0.89 -0.84 0.85
C 1.57 -0.28 -0.39
C 1.52 1.25 -0.45
Br 2.79 1.91 -1.77
O -0.45 -0.37 1.00
C -1.37 -0.97 0.20
C -2.72 -0.36 0.40
O -1.09 -1.85 -0.57
C 0.20 1.77 -0.80
N -0.84 2.17 -1.09
H 0.90 -1.93 0.80
H 1.40 -0.51 1.75
H 1.12 -0.69 -1.30
H 2.61 -0.58 -0.37
H 1.84 1.69 0.49
H -2.69 0.67 0.05
H -2.98 -0.35 1.45
H -3.46 -0.92 -0.17

Saddle point (Å), 220 kJ/mol above the start
C 0.90 -0.56 1.31
C 1.59 -0.26 0.12
C 1.75 1.19 -0.27
Br 2.31 1.34 -2.14
O -0.86 -0.99 1.03
C -1.28 -0.91 -0.16
C -2.71 -0.59 -0.40
O -0.50 -1.04 -1.16
C 0.50 1.92 -0.12
N -0.53 2.42 0.05
H 1.13 -1.49 1.80
H 0.57 0.23 1.98
H 0.56 -0.78 -0.72
H 2.42 -0.90 -0.14
H 2.54 1.72 0.27
H -2.79 0.49 -0.52
H -3.32 -0.90 0.45
H -3.05 -1.07 -1.31

Product (Å), +50 kJ/mol from the start
C 1.49 -0.73 1.41
C 2.31 -0.09 0.59
C 1.97 1.18 -0.13
Br 2.12 0.90 -2.07
O -1.63 -1.51 0.81
C -1.80 -0.94 -0.24
C -2.96 -0.07 -0.60
O -0.90 -1.01 -1.25
C 0.63 1.67 0.15
N -0.44 2.05 0.40
H 1.82 -1.64 1.91
H 0.49 -0.39 1.61
H -0.18 -1.56 -0.93
H 3.32 -0.45 0.39
H 2.69 1.96 0.08
H -2.62 0.96 -0.64
H -3.73 -0.16 0.16
H -3.35 -0.35 -1.57

Bond lengths, start to saddle to product (Å; atoms in order): C1–O5 1.43, 1.84, 3.28; C2–H13 1.09, 1.42, 3.26; O8–H13 2.60, 1.19, 0.97


CSC(N)/C(N)=C/F → C=S.N/C=C(\N)CF

Start (Å)
C -0.24 -0.41 2.31
S -0.61 1.10 1.40
C -0.75 0.47 -0.33
N -0.98 1.60 -1.21
C 0.46 -0.30 -0.76
N 1.60 0.43 -1.08
C 0.43 -1.63 -0.74
F 1.52 -2.34 -1.10
H 0.71 -0.82 2.00
H -1.03 -1.15 2.17
H -0.20 -0.13 3.36
H -1.61 -0.19 -0.38
H -0.37 2.36 -0.96
H -1.92 1.94 -1.09
H 1.40 1.18 -1.72
H 2.34 -0.15 -1.45
H -0.41 -2.24 -0.43

Saddle point (Å), 159 kJ/mol above the start
C -0.24 -0.45 2.26
S -0.97 0.86 1.50
C -0.86 0.46 -0.71
N -0.91 1.76 -1.28
C 0.34 -0.25 -0.79
N 1.52 0.42 -1.04
C 0.39 -1.51 -0.16
F 1.59 -2.16 -0.26
H 0.21 -1.18 1.08
H -0.87 -1.19 2.73
H 0.73 -0.29 2.72
H -1.77 -0.11 -0.79
H -0.30 2.39 -0.78
H -1.85 2.14 -1.24
H 1.43 1.17 -1.71
H 2.32 -0.17 -1.19
H -0.44 -2.19 -0.34

Product (Å), +72 kJ/mol from the start
C 0.29 0.77 2.40
S -1.29 0.75 2.07
C -0.82 0.30 -1.19
N -0.59 1.67 -1.36
C 0.11 -0.51 -0.66
N 1.34 -0.02 -0.21
C -0.17 -1.94 -0.37
F 0.83 -2.74 -0.93
H -0.16 -2.13 0.70
H 0.80 -0.10 2.81
H 0.90 1.65 2.24
H -1.76 -0.11 -1.53
H -0.31 2.12 -0.50
H -1.40 2.16 -1.71
H 1.63 0.79 -0.73
H 2.06 -0.73 -0.26
H -1.13 -2.24 -0.79

Bond lengths, start to saddle to product (Å; atoms in order): C1–H9 1.09, 1.46, 3.40; S2–C3 1.84, 2.25, 3.32; C7–H9 2.87, 1.29, 1.09